Ring closure (ring of 5): 4 computed examples (gas phase, electronic energies; closed-shell steps only; ±3 kJ/mol)

(barrier; kJ/mol)
COC=C=NC(=S)/C=C\P | C/[O+]=C/C1=NC([S-])=CC1P | 144
CC#CNN=C(C)C | CC1=[C-][NH+]=NC1(C)C | 192
CC(=C=C=NOC=N)CS | CC(=C=C1[N-]OC=[NH+]1)CS | 96
CN=C=NC#CN | Cn1c#[n+][c-]c1N | 324